Easiest reactions found, calculated (electronic energies, gas phase; products apart, ions in contact; closed-shell steps only; machine-learned potential)

{"reactant": "C[C@H](F)[C@@](S)(Br)NN", "reactions_kcal_mol": [{"product": "CC(F)/C(S)=[NH+]/N.[Br-]", "barrier": 8.8, "reaction_energy": 7.2, "error": 0.6, "type": "dissociation"}, {"product": "Br.CC(F)C(=S)NN", "barrier": 14.7, "reaction_energy": -1.9, "error": 0.6, "type": "loss of hydrogen bromide"}, {"product": "CC(S)/C(Br)=N/N.F", "barrier": 56.1, "reaction_energy": -0.7, "error": 0.6, "type": "loss of hydrogen fluoride"}, {"product": "C=CC(S)(Br)NN.F", "barrier": 68.9, "reaction_energy": 16.2, "error": 0.6, "type": "loss of hydrogen fluoride"}]}

---

{"reactant": "C[C@H]1CS[C@]2(S)O[C@H]12", "reactions_kcal_mol": [{"product": "C[C@H]1CSC(=S)[C@@H]1O", "barrier": 28.5, "reaction_energy": -25.7, "error": 0.6}, {"product": "C[C@H]1C[S+]=C(S)[C@@H]1[O-]", "barrier": 31.2, "reaction_energy": 28.5, "error": 0.6, "type": "ring opening"}, {"product": "C[C@H]1CSC(=O)[C@H]1S", "barrier": 47.5, "reaction_energy": -32.5, "error": 0.6}, {"product": "C[C@@H](CS)[C@H]1OC1=S", "barrier": 54.9, "reaction_energy": 11.9, "error": 0.6}, {"product": "CC1=CC(O)(S)SC1", "barrier": 57.4, "reaction_energy": -14.1, "error": 0.6}, {"product": "CC(/C=C\\S)C(=O)S", "barrier": 59.5, "reaction_energy": -12.5, "error": 0.6}]}

---

{"reactant": "FC[C@H]1[C@H]2[C@@H]1[C@H]2C(F)(F)F", "reactions_kcal_mol": [{"product": "C=C1[C@H]2[C@@H]1[C@H]2C(F)(F)F.F", "barrier": 70.9, "reaction_energy": 13.9, "error": 0.7, "type": "loss of hydrogen fluoride"}, {"product": "FC/C=C\\C=C\\C(F)(F)F", "barrier": 71.0, "reaction_energy": -28.9, "error": 2.1}, {"product": "C=C[C@H]1[C@@H](F)[C@H]1C(F)(F)F", "barrier": 77.8, "reaction_energy": -15.9, "error": 0.7}, {"product": "FC[C@H]1[C@H](F)[C@@H]1C=C(F)F", "barrier": 85.1, "reaction_energy": -2.0, "error": 2.1}]}

---

{"reactant": "O=[N+]([O-])[C@H]1[C@@H]2[C@H]1[C@@H]2C(F)(F)F", "reactions_kcal_mol": [{"product": "O=[N+]([O-])/C=C\\C=C\\C(F)(F)F", "barrier": 53.2, "reaction_energy": -29.1, "error": 0.8}]}